Calculated relative energies of isomers, kcal/mol (gas phase, electronic energies; best shapes found; ±0.6 kcal/mol)

isomer,energy
CCC1=N[SiH2]CC1OC,0
CCC1=C(OC)C[SiH2]N1,1
C=C(OC)/C(CC)=N\[SiH3],22
CCC1=C(OC)CN1[SiH3],40
CO[C@@]1(C)/C(=N\[SiH3])[C@H]1C,45
C=C(OC)[C-](CC)[NH+]=[SiH2],47